Easiest reactions found, calculated (electronic energies, gas phase; products apart, ions in contact; closed-shell steps only; from a machine-learned potential)

reaction, barrier, reaction energy (kcal/mol)
CON(C)C(=O)CS -> CON(C)C1(O)CS1 | 30 ± 1 | 20 ± 1
CON(C)C(=O)CS -> C/N=C(/O)CS.C=O | 52 ± 1 | -11 ± 1
CON(C)C(=O)CS -> C/N=C(\O)CS.C=O | 54 ± 1 | -12 ± 1
CON(C)C(=O)CS -> CN1SCC1=O.CO | 62 ± 2 | -9 ± 1
CON(C)C(=O)CS -> C=NC(=O)CS.CO | 67 ± 1 | -10 ± 1
O=[N+]([O-])OCO -> C=O.O=[N+]([O-])O | 26 ± 1 | 17 ± 1
O=[N+]([O-])OCO -> O=CO.O=NO | 43 ± 1 | -34 ± 1
O=[N+]([O-])OCO -> O=[N+]([O-])O.[CH]O | 57 ± 1 | 74 ± 1
COc1ccc(COS(=O)(=O)[O-])cc1 -> COc1ccc(C=O)cc1.O=S([O-])O | 67 ± 1 | 25 ± 1
C=CCC(C#N)CO -> C=CCN=C=CCO | 53 ± 1 | 32 ± 1
C=CCC(C#N)CO -> C=CCC=C=N.C=O | 54 ± 1 | 46 ± 1
C=CCC(C#N)CO -> C[C@H]1C[C@H](C#N)CO1 | 54 ± 1 | -13 ± 1
C=CCC(C#N)CO -> C=CCC(=C)C#N.O | 65 ± 1 | 10 ± 1
C=CCC(C#N)CO -> C=CCC1COC1=N | 80 ± 1 | 12 ± 1
C=CCC(C#N)CO -> C=CCC(=C=N)CO | 93 ± 1 | 26 ± 1
C=CCCC(C#N)CC=C -> C=CCC[C@]1(C#N)C[C@@H]1C | 77 ± 2 | 4 ± 1
C=CCCC(C#N)CC=C -> C=CCCC(=C=N)CC=C | 95 ± 1 | 27 ± 1
C=CCCC(C#N)CC=C -> C=CC[C@H]1CCC[C@@H]1C#N | 107 ± 1 | -16 ± 1
C=C(Cl)/N=C(/C)F -> CC1(F)CC(Cl)=N1 | 46 ± 1 | 4 ± 1
C=C(Cl)/N=C(/C)F -> C=C=NC(C)(F)Cl | 55 ± 1 | 11 ± 1
C=C(Cl)/N=C(/C)F -> C=C=NC(=C)Cl.F | 55 ± 1 | 28 ± 1
C=C(Cl)/N=C(/C)F -> C=C(F)/N=C(\C)Cl | 62 ± 1 | 4 ± 1
C=C(Cl)/N=C(/C)F -> C=C(F)NC(=C)Cl | 71 ± 1 | 12 ± 1
C=C(Cl)/N=C(/C)F -> C=C(F)Cl.CC#N | 85 ± 1 | 11 ± 1